Calculated relative energies of isomers, kJ/mol (gas phase, electronic energies; best shapes found; ±3 kJ/mol)

isomer,energy
C=CCC/N=C1\CCC1C,0
C=CCC/C(CC=C)=N/C,8
C=CC[C@@]1(N=C)CC[C@H]1C,14

isomer,energy
CC/N=C(/NC)C(C)S,0
CCN/C(=N/C)C(C)S,5
CCN(C)C(=N)C(C)S,8